Ring closure (ring of 6), calculated (electronic energies, gas phase; closed-shell steps only; from a machine-learned potential)

reaction energy, barrier in kcal/mol
- COC/[O+]=C(C)\C=C\C(C)=O → CC(=O)C1C=C(C)OC[O+]1C: 5.4 ± 0.5, 20.7 ± 0.4
- C=C(C)c1ncccc1C(C)=O → CC1=c2cccnc2=C(C)CO1: 14.6 ± 0.8, 31.7 ± 0.8
- C=C(C)c1ncccc1C=O → CC1=c2ncccc2=COC1: 15.6 ± 0.8, 32.6 ± 0.8
- C=C(C)c1ncccc1[N+](=O)[O-] → CC1=c2ncccc2=[N+]([O-])OC1: 13.5 ± 0.8, 35.6 ± 0.8
- C=Cc1cccnc1C=C → C1=c2cccnc2=CCC1: -0.4 ± 0.7, 39.9 ± 0.7
- CC#Cc1ncccc1[N+](=O)[O-] → CC1=C=c2ncccc2=[N+]([O-])O1: 36.4 ± 2.2, 40.5 ± 0.9
- O=[N+]([O-])c1cccnc1-c1ccc(F)cc1 → [O-][N+]1=c2cccnc2=C2C=CC(F)=CC2O1: 38.3 ± 1.2, 46.4 ± 1.1
- CS(=O)c1cccnc1F → C[S+]1OC2C=C[C-]1C(F)=N2: 66.6 ± 0.8, 73.7 ± 0.7
- CS(=O)c1cccnc1 → C[S+]1OC2C=C[C-]1C=N2: 70.2 ± 0.7, 77.8 ± 0.6
- C#Cc1cccnc1S(C)=O → C#CC1=CC2C=N[C-]1[S+](C)O2: 73.5 ± 0.8, 79.9 ± 0.8
- C=Cc1cccnc1CC#N → N#CCC1=NC2C=CC1=CC2: 78.2 ± 0.8, 92.0 ± 0.8
- C#Cc1cccnc1ON=O → O=NOC1=NC2C=C=C1C=C2: 78.2 ± 0.8, 96.2 ± 0.8